Calculated reaction path (gas phase, electronic energies; from a machine-learned potential, ±0.6 kcal/mol)

C=CCSSCC1CC1 → C=CC=S.SCC1CC1

Start (Å)
C 2.88 -0.72 0.03
S 2.01 0.74 0.70
S 0.80 1.29 -0.83
C -0.77 0.45 -0.46
C 1.99 -1.88 -0.20
C 1.69 -2.35 -1.41
C -1.43 0.96 0.79
C -2.93 0.91 0.89
C -2.21 2.23 0.74
H 3.64 -0.93 0.79
H 3.39 -0.42 -0.89
H -1.40 0.67 -1.33
H -0.59 -0.62 -0.42
H 1.54 -2.33 0.68
H 1.02 -3.19 -1.54
H 2.11 -1.91 -2.30
H -0.88 0.76 1.70
H -3.47 0.53 0.03
H -3.37 0.68 1.84
H -2.18 2.89 1.59
H -2.28 2.73 -0.22

Saddle point (Å), 68.4 kcal/mol above the start
C 2.27 -0.81 1.18
S 1.89 -0.01 2.72
S 1.27 1.04 -1.42
C -0.41 0.46 -1.13
C 1.52 -2.07 0.90
C 1.40 -2.59 -0.32
C -1.14 1.14 -0.01
C -2.64 1.20 -0.07
C -1.83 2.44 -0.28
H 3.35 -0.94 1.11
H 2.04 -0.03 0.41
H -0.94 0.59 -2.08
H -0.34 -0.62 -0.97
H 1.07 -2.57 1.75
H 0.86 -3.52 -0.48
H 1.83 -2.11 -1.19
H -0.70 1.01 0.97
H -3.12 0.77 -0.93
H -3.19 1.10 0.85
H -1.82 3.19 0.51
H -1.76 2.84 -1.28

Product (Å), 21.0 kcal/mol from the start
C 1.83 -1.44 1.05
S 1.66 -0.48 2.35
S 1.51 1.43 -1.16
C -0.15 0.75 -0.84
C 1.29 -2.77 0.93
C 1.40 -3.46 -0.22
C -0.97 1.57 0.11
C -2.46 1.47 0.04
C -1.77 2.72 -0.43
H 2.35 -1.06 0.17
H 1.91 1.41 0.12
H -0.63 0.72 -1.82
H -0.05 -0.27 -0.49
H 0.78 -3.19 1.79
H 0.98 -4.45 -0.33
H 1.91 -3.03 -1.07
H -0.53 1.69 1.09
H -2.89 0.82 -0.72
H -3.02 1.51 0.96
H -1.86 3.61 0.18
H -1.71 2.90 -1.49

Changing bonds at start, saddle and product (Å; atoms numbered as listed): C1–H11 1.09, 1.12, 3.00; S2–S3 2.03, 4.31, 4.00; S3–H11 3.10, 2.25, 1.34


C[C@@H](N)[C@H](N)C(=N)S → CC=N.N/C=C(\N)S

Start (Å)
C -0.65 -1.87 -1.01
C -0.24 -0.42 -0.88
N -1.42 0.42 -0.99
C 0.59 -0.19 0.41
N -0.23 -0.47 1.58
C 1.06 1.24 0.47
N 0.50 2.18 1.12
S 2.48 1.55 -0.53
H -1.40 -2.14 -0.26
H 0.20 -2.54 -0.90
H -1.11 -2.04 -1.99
H 0.41 -0.17 -1.72
H -1.99 0.32 -0.15
H -1.16 1.40 -1.04
H 1.48 -0.83 0.34
H -0.55 -1.43 1.56
H 0.31 -0.36 2.42
H -0.30 1.80 1.62
H 2.46 2.87 -0.32

Saddle point (Å), 47.8 kcal/mol above the start
C -0.94 -1.62 -1.21
C -0.44 -0.21 -1.25
N -1.20 0.81 -0.92
C 0.97 -0.39 0.81
N -0.08 -0.79 1.68
C 1.16 0.94 0.52
N 0.27 1.93 0.77
S 2.52 1.34 -0.55
H -1.51 -1.78 -0.30
H -0.12 -2.33 -1.25
H -1.59 -1.81 -2.07
H 0.45 0.02 -1.82
H -2.03 0.51 -0.41
H -0.58 1.63 -0.28
H 1.73 -1.12 0.55
H -0.04 -1.78 1.86
H -0.05 -0.31 2.57
H -0.34 1.64 1.53
H 2.26 2.65 -0.51

Product (Å), 16.9 kcal/mol from the start
C -0.99 -1.72 -1.52
C -1.08 -0.23 -1.44
N -1.85 0.45 -0.70
C 1.02 -0.35 1.10
N -0.11 -0.58 1.88
C 1.26 0.84 0.52
N 0.39 1.93 0.74
S 2.62 0.98 -0.61
H -1.65 -2.19 -0.80
H 0.03 -2.04 -1.32
H -1.25 -2.06 -2.52
H -0.40 0.32 -2.09
H -2.42 -0.17 -0.12
H 0.77 2.79 0.38
H 1.66 -1.19 0.91
H 0.03 -1.26 2.60
H -0.48 0.29 2.26
H -0.52 1.76 0.31
H 3.41 1.76 0.15

Changing bonds at start, saddle and product (Å; atoms numbered as listed): C2–C4 1.55, 2.50, 3.29; N3–H14 1.01, 1.21, 3.68; N7–H14 2.84, 1.39, 1.01


C=C(C)OC(=C)C(N)N → C#CC(N)N.CC(C)=O (loss of acetone)

Start (Å)
C -1.67 -2.16 0.30
C -1.44 -0.85 0.36
C -2.46 0.23 0.37
O -0.13 -0.40 0.52
C 0.46 0.19 -0.56
C 0.03 0.10 -1.82
C 1.70 0.93 -0.13
N 2.73 0.06 0.43
N 1.31 1.97 0.81
H -0.85 -2.86 0.32
H -2.68 -2.53 0.25
H -3.46 -0.18 0.23
H -2.26 0.96 -0.42
H -2.43 0.76 1.32
H -0.84 -0.48 -2.08
H 0.57 0.61 -2.60
H 2.12 1.41 -1.01
H 2.33 -0.50 1.17
H 3.05 -0.60 -0.28
H 0.80 1.55 1.58
H 2.15 2.38 1.20

Saddle point (Å), 56.2 kcal/mol above the start
C -1.59 -1.84 -0.21
C -1.28 -0.76 0.62
C -2.32 0.27 0.97
O -0.07 -0.48 0.85
C 0.68 0.19 -0.97
C 0.00 -0.38 -1.86
C 1.75 1.01 -0.34
N 2.71 0.21 0.42
N 1.15 2.07 0.43
H -0.88 -2.65 -0.25
H -2.62 -2.07 -0.43
H -3.33 -0.08 0.78
H -2.13 1.17 0.38
H -2.22 0.54 2.02
H -0.94 -1.10 -1.27
H -0.05 -0.43 -2.93
H 2.30 1.46 -1.17
H 2.19 -0.37 1.07
H 3.22 -0.41 -0.19
H 0.59 1.64 1.16
H 1.89 2.59 0.87

Product (Å), 13.6 kcal/mol from the start
C -1.57 -2.03 0.01
C -1.25 -0.77 0.75
C -2.22 0.37 0.61
O -0.24 -0.66 1.42
C 0.94 0.69 -1.35
C 0.23 0.25 -2.22
C 1.89 1.19 -0.33
N 2.66 0.12 0.30
N 1.17 2.00 0.64
H -0.72 -2.71 0.02
H -2.43 -2.52 0.48
H -3.25 0.01 0.65
H -2.06 0.83 -0.36
H -2.05 1.11 1.38
H -1.86 -1.80 -1.02
H -0.39 -0.14 -2.99
H 2.60 1.84 -0.84
H 2.01 -0.53 0.74
H 3.18 -0.40 -0.40
H 0.57 1.39 1.18
H 1.86 2.37 1.29

Changing bonds at start, saddle and product (Å; atoms numbered as listed): O4–C5 1.37, 2.08, 3.31; C6–H15 1.08, 1.32, 3.16; C1–H15 3.04, 1.45, 1.09